Partners for CC(=O)CC=C=O: lowest computed barriers found (gas phase, no zero-point energy; relative to separate molecules; closed-shell steps only; machine-learned potential, ±0.6 kcal/mol)

| partner | products | barrier (kcal/mol) | reaction energy (kcal/mol) |
|---|---|---|---|
| hydroxyborane | CC(CC=C=O)OBO | 12 | -50 |
| methyl vinyl ether | CO[C@@H]1CC(=O)[C@@H]1CC(C)=O | 21 | -25 |
| furan | C[C@@]12C[C@@H](C(=O)O1)[C@@H]1OC=C[C@@H]12 | 25 | -43 |
| ammonia | CC(=O)C/C=C(\N)O | 28 | -15 |
| N,N-dimethylvinylamine | CC(=O)/C=C/C(=O)C(C)N(C)C | 30 | -25 |
| boron trifluoride | O=C1CC/C(=[O+]\[B-](F)(F)F)C1 | 70 | -30 |